Isomers by computed energy, kcal/mol (gas phase, electronic energies; best shapes found; ±0.6 kcal/mol)

isomer,energy
CC=C=NC#N,0.0
CC#CNC#N,11.2
C=C=C1NC1=N,43.3

isomer,energy
C[Si](S)(OC=O)C(=N)S,0.0
C[Si](S)(OCO)C1=NS1,40.7
C[Si]1(S)OCONC1=S,41.3
C[Si]1(S)OCON=C1S,44.9
C[Si]1([S-])OCO[NH2+]C1=S,70.1

isomer,energy
OCC/C=C/C=N/CF,0.0
C=NC(F)/C=C/CCO,6.2
OCCC=C=CNCF,19.1

isomer,energy
CC1C=NCO1,0.0
C=C/C=N\CO,14.7
C=N/C=C\CO,16.3